Calculated relative energies of isomers, kcal/mol (gas phase, no zero-point energy; best shapes found; from a machine-learned potential, ±0.6 kcal/mol)

| isomer | energy |
|---|---|
| N=C=CCC(=N)C=N | 0 |
| N=CC(=N)CC#CN | 10 |
| N=C=C1CC1(N)C=N | 22 |

| isomer | energy |
|---|---|
| C=C(N)/C(O)=C/C=N | 0 |
| C=N/C=C(\O)C(=C)N | 13 |
| C=C(N)C(=O)C1CN1 | 15 |
| CC(=N)C(=O)C1CN1 | 17 |
| C[C@@]1(N)C(=O)[C@@H]2CN21 | 26 |
| C=C(N)/C(O)=C1/CN1 | 40 |
| N=C1C[C@@]1(O)[C@H]1CN1 | 54 |
| C=C(N)C(=O)C1[CH-][NH2+]1 | 65 |

| isomer | energy |
|---|---|
| CCCC(=O)CN | 0 |
| C=CCC(O)CN | 14 |
| NCC(O)C1CC1 | 21 |
| [NH3+]C[C-](O)C1CC1 | 91 |

| isomer | energy |
|---|---|
| O=C/C=C(\O)S | 0 |
| O/C=C/C(O)=S | 2 |
| O=C(S)/C=C/O | 2 |
| O=C1SC1CO | 16 |
| OC1=CC(O)S1 | 21 |